Calculated reactions, lowest barriers found (electronic energies, gas phase; relative to separate molecules; machine-learned potential, ±1 kcal/mol)

{
 "reactant": "CC(=O)c1ccncc1.O=P(O)(O)O",
 "reactions_kcal_mol": [
  {
   "product": "CC1=C2C=CN=CC2OP(O)(O)(O)O1",
   "barrier": 43.1,
   "reaction_energy": 31.1,
   "type": "[4+2] cycloaddition"
  }
 ]
}